Calculated reactions, lowest barriers found (electronic energies, gas phase; products apart; closed-shell steps only; from a machine-learned potential, ±3 kJ/mol)

product, reaction energy, barrier (kJ/mol)

Reactions of CP/C(CNN)=C(/C)O
C.CC(=O)C(=P)CNN	+70	223
CPC(CNN)C(C)=O	-31	245
CP/C(C=N)=C(/C)O.N	-71	294
C.CPC(=C=O)CNN	+61	372

* * *

Reactions of O=C1SC2=CCCC1O2
O=C1[C@H]2CC[C@@H]1OC2=S	-89	144
C=CC(=O)SC(=O)C=C	-32	158
O=C1S[C@]23C[C@H]2C[C@H]1O3	+33	267
OC1=C2CCC=C(O2)S1	+183	338